Computed reactions, easiest found (gas phase, electronic energies; products apart, ions in contact; closed-shell steps only)

reaction, barrier, reaction energy (kcal/mol)
C=C(CC)CN(C)O >> C=C(C)CC.C=NO  54.8 ± 0.6  8.0 ± 0.6
C=C(CC)CN(C)O >> C=C(/C=N/C)CC.O  58.9 ± 0.6  -28.4 ± 0.6
C=C(CC)CN(C)O >> C=NCC(=C)CC.O  59.6 ± 0.6  -20.6 ± 0.6
C=C(CC)CN(C)O >> C=C(/C=N\C)CC.O  62.3 ± 0.6  -21.3 ± 0.6
C=C(CC)CN(C)O >> CCC1(C)CN(C)O1  64.4 ± 0.6  3.2 ± 0.6
CCC1N/C1=N/C >> C=NC(=N)CCC  50.6 ± 0.5  -25.3 ± 0.5
NC12NN1CO2 >> C=NNC(N)=O  10.8 ± 0.4  -51.9 ± 0.4
NC12NN1CO2 >> C=O.NC1=NN1  36.4 ± 0.4  15.4 ± 0.4
CC(=O)[NH+]1CC1 >> C=C/[NH+]=C(/C)O  39.6 ± 0.4  -17.7 ± 0.4
CC(=O)[NH+]1CC1 >> CC(O)=[N+]1CC1  42.0 ± 0.5  2.2 ± 0.4
CC(=O)[NH+]1CC1 >> C=[NH+]CC(C)=O  56.6 ± 0.4  -9.6 ± 0.4
CC(=O)[NH+]1CC1 >> C=[N+](C)C(C)=O  64.5 ± 0.4  -6.7 ± 0.4
CC(=O)[NH+]1CC1 >> C.[O+]#CN1CC1  82.9 ± 0.5  36.2 ± 0.4
CC(=O)[NH+]1CC1 >> C1OC1[NH+]1CC1  93.0 ± 2.1  32.7 ± 0.4
C=N[C@@]12N=C[C@@H](O1)S2 >> C=NC1=N[C@@H]2S[C@@H]2O1  11.9 ± 2.1  -36.0 ± 0.6
C=N[C@@]12N=C[C@@H](O1)S2 >> C=NC(=S)/N=C\C=O  16.9 ± 0.6  -25.8 ± 0.6
B[C@@H](C)[C@@H](C=O)N=O >> B[C@@H](C)C1=NO[C@H]1O  59.8 ± 0.6  -4.6 ± 0.6
N[C@@]1(O)CN[C@H](O)CS1 >> NC(=O)CNC(O)CS  35.4 ± 0.6  -5.1 ± 0.6
N[C@@]1(O)CN[C@H](O)CS1 >> N.O=C1CNC(O)CS1  40.9 ± 0.6  5.7 ± 0.6
N[C@@]1(O)CN[C@H](O)CS1 >> N=C(O)CNC(O)CS  48.0 ± 0.7  5.7 ± 0.6
N[C@@]1(O)CN[C@H](O)CS1 >> NC1(O)CN=CCS1.O  57.6 ± 0.6  15.4 ± 0.6
N[C@@]1(O)CN[C@H](O)CS1 >> N=C1CNC(O)CS1.O  59.4 ± 0.6  12.5 ± 0.6
COC(C)(CO)C(N)=O >> COC(C)(CO)C(=N)O  48.5 ± 0.6  15.6 ± 0.6
COC(C)(CO)C(N)=O >> CO[C@@]1(C)CO[C@]1(N)O  51.8 ± 0.7  25.2 ± 0.6
COC(C)(CO)C(N)=O >> COC1(C)COC1=O.N  55.4 ± 0.6  25.9 ± 0.6
COC(C)(CO)C(N)=O >> C/C(CO)=C(/N)O.C=O  66.8 ± 0.7  38.5 ± 0.6
COC(C)(CO)C(N)=O >> C/C(CO)=C(\N)O.C=O  70.8 ± 0.7  36.5 ± 0.6
COC(C)(CO)C(N)=O >> C=C(CO)C(N)=O.CO  72.0 ± 0.6  21.2 ± 0.6
COC(C)(CO)C(N)=O >> CNC(=O)C(C)(O)CO  86.5 ± 0.6  -6.4 ± 0.6
COC(C)(CO)C(N)=O >> COC(C)CO.N=C=O  94.0 ± 0.6  18.7 ± 0.6